Ring closure (ring of 5), calculated reaction energy (gas phase, electronic energies; closed-shell steps only; from a machine-learned potential)

reaction energy in kJ/mol
CC#C/C(O)=C\N(C)O → CC1=[C-]C(O)=C[N+]1(C)O: 103 ± 3
C#COC(=C)C(=C)PC → C=C(PC)C1=[O+][C-]=CC1: 61 ± 3
CCC=C=N/C(F)=C\F → CC[C@@H]1C#[N+][C-](F)[C@H]1F: 142 ± 9
C=COC#CNN → NNC1=[C-][O+]=CC1: 59 ± 2
C=C(C)C1=C([C]N)C1 → CC1=C2CC2=C(N)C1: -54 ± 2
C=C=C1CCC=C1ONC → C=C1[C-]2CCC=C2O[NH+]1C: 116 ± 3